[1,2] shift of a group: 5 computed examples (gas phase, electronic energies; closed-shell steps only; machine-learned potential)

reaction energy, barrier in kJ/mol
- COC1([O-])C=CC(=O)C(Br)=C1 → COC1C=C([O-])C(Br)=CC1=O: -6 ± 3, 30 ± 3
- COC(N)([O-])/C=C/[SiH3] → COC(=O)C(N)[CH-][SiH3]: 11 ± 2, 92 ± 3
- CC(C)SC1(CN)CCS1 → CC(C)[S+]1SCC[C-]1CN: 111 ± 3, 186 ± 9
- COc1c[n+](C)[c-]n1C → COc1cnc(C)n1C: -141 ± 3, 232 ± 3
- NO[C@H]1OC[C@@]1(Cl)Br → [O-][NH2+][C@H]1OC[C@@]1(Cl)Br: 90 ± 2, 411 ± 2